Computed reactions and barriers (electronic energies, gas phase; products apart; closed-shell steps only)

CC[Si@@]1(C)C[O:1][C@@H:2]([CH3:3])C1 → CC[Si](C)(C[OH:1])C[CH:2]=[CH2:3] (rearrangement): broken O1–C2, C3–H4; formed O1–H4; ΔE +0.50 ± 0.03 eV; Ea = 2.82 ± 0.03 eV

CC[Si@@:1]1([CH3:2])CO[C@@H](C)[CH2:3]1 → CC[Si:1](COC(C)[CH3:3])=[CH2:2] (rearrangement): broken Si1–C3, C2–H4; formed C3–H4; ΔE +1.97 ± 0.03 eV; Ea = 3.85 ± 0.03 eV

C[C@H]1C[Si@@:3](C)([CH2:2][CH3:1])CO1 → C[C@H]1C[Si@H:3](C)CO1.[CH2:1]=[CH2:2] (loss of ethylene): broken C1–H4, C2–Si3; formed Si3–H4; ΔE +1.47 ± 0.03 eV; Ea = 3.92 ± 0.03 eV

C[C@H]1C[Si@:2]([CH2:1]C)([CH3:3])CO1 → CC1C/[Si:2](=[CH:1]/C)CO1.[CH4:3] (loss of methane): broken C1–H4, Si2–C3; formed C3–H4; ΔE +2.27 ± 0.03 eV; Ea = 4.19 ± 0.03 eV

CC[Si@@]1(C)CO[C@@H:1]([CH3:2])[CH2:3]1 → CC[Si](C)(CO[CH:1]=[CH2:2])[CH3:3] (rearrangement): broken C1–C3, C2–H4; formed C3–H4; ΔE +0.57 ± 0.03 eV; Ea = 4.30 ± 0.03 eV


N[CH:1]1C2=P(=[CH:4]2)C[CH2:3][S:2]1 → N/[CH:1]=C1\P(C[CH:3]=[S:2])[CH2:4]1 (rearrangement): broken C1–S2, C3–H5; formed C4–H5; ΔE +0.06 ± 0.03 eV; Ea = 1.58 ± 0.03 eV

C1=P2=C1[CH:2]([NH2:1])[S:3]CC2 → C1=P(CC[SH:3])=C1[CH:2]=[NH:1] (rearrangement): broken N1–H4, C2–S3; formed S3–H4; ΔE +0.44 ± 0.02 eV; Ea = 1.76 ± 0.09 eV

C1=[P:3]2=[C:4]1[CH:2]([NH2:1])SCC2 → C1=[C:4]=[CH:2]SCC[P:3]1[NH2:1] (rearrangement): broken N1–C2, P3–C4; formed N1–P3; ΔE -0.49 ± 0.02 eV; Ea = 1.86 ± 0.09 eV

N[CH:1]1SCC[P:2]2=C[C:3]=21 → N[C:1]1=[C:3]=C[PH:2]CCS1 (rearrangement): broken C1–H4, P2–C3; formed P2–H4; ΔE +0.09 ± 0.02 eV; Ea = 2.41 ± 0.09 eV

C1=P2=[C:3]1[CH:2]([NH2:1])SCC2 → C1=P(CCS[CH:2]=[NH:1])=[CH:3]1 (rearrangement): broken N1–H4, C2–C3; formed C3–H4; ΔE +0.50 ± 0.02 eV; Ea = 3.25 ± 0.02 eV

NC1C2=P(=C2)[CH2:3][CH2:2][S:1]1 → NC(C1=CP1[CH:3]=[CH2:2])[SH:1] (rearrangement): broken S1–C2, C3–H4; formed S1–H4; ΔE +0.68 ± 0.02 eV; Ea = 3.25 ± 0.09 eV